Retro-[2+1] cycloaddition: 5 computed examples (gas phase, no zero-point energy; products apart; machine-learned potential)

(reaction energy, barrier; kcal/mol)
CO[C@@H]1C(=O)[C@@H]1C>>C/C=C\OC.[C-]#[O+]  -24.3 ± 0.3  30.9 ± 0.3
CCC#C[C@@H]1C(=O)[C@H]1C>>C/C=C/C#CCC.[C-]#[O+]  -21.4 ± 0.4  41.7 ± 0.4
CCC1(C)PC1=O>>CCC(C)=P.[C-]#[O+]  -6.2 ± 0.5  26.1 ± 0.5
CC1(N)N=N1>>C[C]N.N#N  -19.6 ± 0.4  21.1 ± 0.4
COC[C@@]1(N)O[C@H]1O>>COCC(N)=O.[CH]O  47.8 ± 0.6  46.4 ± 0.6